Retro-[2+2] cycloaddition: 12 computed examples (gas phase, no zero-point energy; products apart; closed-shell steps only)

(barrier, reaction energy; kcal/mol)
N[C@H]1O[C@H](F)O1 → NC=O.O=CF: 18.9 ± 0.4, -15.1 ± 0.4
CC1(C)ONS1 → CC(C)=O.N=S: 27.1 ± 2.0, -18.2 ± 2.0
CO[C@@H]1N[C@@](OC)(SC)O1 → COC(=N)SC.COC=O: 28.1 ± 0.7, -16.2 ± 0.7
NO[C@@]1([SiH3])C[C@@H](P)O1 → C=C([SiH3])ON.O=CP: 40.1 ± 0.6, +11.8 ± 0.6
NO[C@@]1([SiH3])C[C@@H](P)O1 → C=CP.NOC(=O)[SiH3]: 53.9 ± 0.6, -6.0 ± 0.6
CCC1COC1(F)F → C=CCC.O=C(F)F: 55.8 ± 0.6, +5.4 ± 0.6
C[C@@H]1[C@@H](C)[C@H](C#N)[C@@H]1Cl → C/C=C/C#N.C/C=C\Cl: 60.0 ± 2.1, +19.6 ± 0.6
O=C=C1C(=O)C2(F)CCN12 → FC1=NCC1.O=C=C=C=O: 61.8 ± 0.7, -8.6 ± 0.7
CN(S)C1(F)CNC1 → C=C(F)N(C)S.C=N: 63.2 ± 2.1, +17.3 ± 0.6
O=CC1(CF)CN=C1N=O → C=C(C=O)CF.N#CN=O: 64.0 ± 2.2, +11.2 ± 2.1
C[C@@]12CCNB[C@@H]1CC2 → C=C.CC1=CBNCC1: 64.4 ± 2.1, +19.0 ± 0.6
C[C@@H]1O[C@H]2CC(=O)CO[C@@]12C → CC1=CCC(=O)CO1.CC=O: 66.5 ± 0.4, +6.1 ± 0.5